Computed reactions, easiest found (electronic energies, gas phase; products apart, ions in contact; closed-shell steps only)

CCC(Cl)(CNN)C(C)=O

| product | reaction energy (kJ/mol) | barrier (kJ/mol) | kind |
|---|---|---|---|
| C/C=C(\C[NH2+]N)C(C)=O.[Cl-] | -12 ± 3 | 234 ± 3 | loss of chloride |
| CC/C(=C/NN)C(C)=O.Cl | 20 ± 3 | 252 ± 3 | loss of hydrogen chloride |
| C/C(O)=C(\Cl)CNN.C=C | 161 ± 3 | 255 ± 3 | loss of ethylene |
| CCC(Cl)(C=N)C(C)=O.N | -50 ± 3 | 273 ± 3 | loss of ammonia |
| C.CCC1(Cl)CNNC1=O | -37 ± 3 | 299 ± 3 | loss of methane |
| C=C=O.CCC(Cl)CNN | 111 ± 3 | 392 ± 3 | loss of ketene |
| CCC(C)(Cl)C(C)=O.N=N | 57 ± 3 | 465 ± 3 |  |

CCC(O)(Cl)P(F)NC

| product | reaction energy (kJ/mol) | barrier (kJ/mol) | kind |
|---|---|---|---|
| CCC(=O)P(F)NC.Cl | 47 ± 3 | 139 ± 3 | loss of hydrogen chloride |
| C/C=C(\O)P(F)NC.Cl | 76 ± 3 | 141 ± 3 | loss of hydrogen chloride |
| CCC(O)(NC)P(F)Cl | 5 ± 3 | 183 ± 3 |  |
| CCC(O)(Cl)/P=N/C.F | 178 ± 3 | 277 ± 3 | loss of hydrogen fluoride |
| CC.CNP(F)C(=O)Cl | 54 ± 3 | 376 ± 3 | loss of ethane |

CC(=S)P(N)[C@@H](F)[C@@H](C)C#N

| product | reaction energy (kJ/mol) | barrier (kJ/mol) | kind |
|---|---|---|---|
| C=C(S)P(N)[C@@H](F)[C@@H](C)C#N | 21 ± 3 | 254 ± 3 | [1,3] hydrogen shift |
| CC(=S)P1NC(=N)[C@H](C)[C@@H]1F | -27 ± 3 | 293 ± 3 |  |
| CC(=S)P(N)[C@@H](F)[C@]1(C)C=N1 | 173 ± 3 | 359 ± 9 |  |
| CC=S.C[C@@H](C#N)[C@H](F)P=N | 165 ± 3 | 410 ± 3 |  |

CC(=O)C(C)CC=S

| product | reaction energy (kJ/mol) | barrier (kJ/mol) | kind |
|---|---|---|---|
| C[C@@H]1C=CS[C@]1(C)O | -24 ± 2 | 142 ± 2 |  |
| C[C@@H]1C=CS[C@@]1(C)O | -24 ± 2 | 148 ± 2 |  |
| C=C1O[C@@H](S)C[C@@H]1C | 12 ± 2 | 174 ± 2 |  |
| C=CSO/C(C)=C\C | 135 ± 2 | 196 ± 2 | [3,3] sigmatropic shift |
| C=CC(C)=O.C=CS | 116 ± 2 | 207 ± 2 |  |
| CC1=C(C)OSCC1 | 46 ± 2 | 244 ± 2 |  |
| CC(=O)C(C)/C=C/S | 10 ± 2 | 256 ± 2 | [1,3] hydrogen shift |
| C[C@@H]1CC(=S)O[C@H]1C | -49 ± 2 | 274 ± 2 |  |
| C=C(O)C(C)CC=S | 57 ± 2 | 301 ± 3 | [1,3] hydrogen shift |
| C/C(O)=C(/C)CC=S | 50 ± 2 | 305 ± 2 | [1,3] hydrogen shift |